Calculated reactions, lowest barriers found (electronic energies, gas phase; products apart; closed-shell steps only; ±3 kJ/mol)

Start: CC/C(=C\NC)N(C)CC
  C=C.CC/C(CNC)=N/C   barrier 246 kJ/mol, ΔE = 80 kJ/mol